Calculated reaction path (gas phase, no zero-point energy; from a machine-learned potential, ±0.6 kcal/mol)

NC#CC(CO)CCl → C=O.NC=C=CCCl (loss of formaldehyde)

Start (Å)
N 3.3 0.2 -0.2
C 1.9 0.2 -0.3
C 0.7 0.0 -0.3
C -0.7 -0.1 -0.4
C -1.3 0.8 0.7
O -0.9 2.1 0.7
C -1.1 -1.5 -0.3
Cl -2.9 -1.7 -0.5
H 3.7 0.4 0.7
H 3.7 0.8 -0.9
H -1.1 0.3 -1.3
H -1.1 0.3 1.7
H -2.4 0.8 0.6
H 0.0 2.1 0.6
H -0.7 -2.1 -1.1
H -0.9 -1.9 0.7

Saddle point (Å), 46.6 kcal/mol above the start
N 2.9 1.0 0.0
C 1.6 0.7 0.0
C 0.7 -0.1 -0.5
C -0.6 -0.4 -0.7
C -1.2 0.8 0.8
O -0.4 1.7 1.2
C -1.1 -1.8 -0.3
Cl -2.9 -1.8 -0.3
H 3.1 1.9 0.5
H 3.4 0.9 -0.9
H -1.1 0.0 -1.5
H -1.4 -0.1 1.5
H -2.1 1.1 0.2
H 0.7 1.3 0.8
H -0.8 -2.5 -1.1
H -0.7 -2.1 0.6

Product (Å), 14.7 kcal/mol from the start
N 2.9 0.7 0.2
C 1.5 0.8 0.3
C 0.6 0.2 -0.5
C -0.3 -0.5 -1.1
C -1.8 1.2 1.3
O -1.1 2.2 1.7
C -0.8 -1.9 -0.7
Cl -2.5 -1.9 -0.4
H 3.4 1.5 0.4
H 3.2 0.3 -0.7
H -0.7 -0.1 -2.0
H -1.8 0.2 1.8
H -2.5 1.4 0.5
H 1.1 1.5 1.0
H -0.6 -2.6 -1.5
H -0.3 -2.2 0.2

Changing bonds at start, saddle and product (Å; atoms numbered as listed): C4–C5 1.53, 2.01, 3.39; O6–H14 0.96, 1.31, 2.43; C2–H14 2.87, 1.27, 1.08